Computed reactions, easiest found (gas phase, no zero-point energy; reactants and products apart; closed-shell steps only)

Reactant: COC(=N)C1=CNCC1
Product: CO.N#CC1=CNCC1
Barrier: 276 ± 3 kJ/mol
Reaction energy: 55 ± 3 kJ/mol

Reactant: COC(=N)C1=CNCC1
Product: C=[NH+][CH-]C(=C)C(=N)OC
Barrier: 313 ± 9 kJ/mol
Reaction energy: 170 ± 3 kJ/mol

Reactant: COC(=N)C1=CNCC1
Product: CO/C(N)=C1/C=NCC1
Barrier: 335 ± 3 kJ/mol
Reaction energy: 38 ± 3 kJ/mol

* * *

Reactant: N#CC1=C(CN)CC1
Product: C=C(C#N)C(=C)CN
Barrier: 156 ± 2 kJ/mol
Reaction energy: -27 ± 2 kJ/mol

Reactant: N#CC1=C(CN)CC1
Product: N=C=C1CC/C1=C\N
Barrier: 265 ± 3 kJ/mol
Reaction energy: 95 ± 2 kJ/mol

Reactant: N#CC1=C(CN)CC1
Product: N=C=C1CCC12CN2
Barrier: 310 ± 2 kJ/mol
Reaction energy: 165 ± 2 kJ/mol

Reactant: N#CC1=C(CN)CC1
Product: N#C[C@H]1CC[C@@]12CN2
Barrier: 319 ± 2 kJ/mol
Reaction energy: 42 ± 2 kJ/mol

Reactant: N#CC1=C(CN)CC1
Product: N=C1NCC2=C1CC2
Barrier: 327 ± 2 kJ/mol
Reaction energy: 33 ± 2 kJ/mol

Reactant: N#CC1=C(CN)CC1
Product: N=C=C1CC=C1CN
Barrier: 406 ± 2 kJ/mol
Reaction energy: 125 ± 2 kJ/mol

* * *

Reactant: C/C=C(\C)C(S)O/C(C)=C\[SiH3]
Product: CC(=O)[C@H]([SiH3])[C@H](C)/C(C)=C/S
Barrier: 116 ± 3 kJ/mol
Reaction energy: -76 ± 3 kJ/mol

Reactant: C/C=C(\C)C(S)O/C(C)=C\[SiH3]
Product: C/C=C(\C)C=S.CC(=O)C[SiH3]
Barrier: 123 ± 3 kJ/mol
Reaction energy: -13 ± 3 kJ/mol

Reactant: C/C=C(\C)C(S)O/C(C)=C\[SiH3]
Product: CC(=O)[C@H]([SiH3])[C@H](C)/C(C)=C\S
Barrier: 140 ± 3 kJ/mol
Reaction energy: -74 ± 3 kJ/mol

Reactant: C/C=C(\C)C(S)O/C(C)=C\[SiH3]
Product: C/C(O)=C/[SiH3].C/C=C(\C)C=S
Barrier: 169 ± 3 kJ/mol
Reaction energy: 22 ± 3 kJ/mol

Reactant: C/C=C(\C)C(S)O/C(C)=C\[SiH3]
Product: C=C1O[C@H](S)[C@H](C)[C@@H](C)[C@@H]1[SiH3]
Barrier: 247 ± 3 kJ/mol
Reaction energy: -49 ± 3 kJ/mol

* * *

Reactant: C/N=C(/F)CCl.FC(Cl)=C1CC1
Product: C=N[C@](F)(CCl)[C@](F)(Cl)C1CC1
Barrier: 146 ± 4 kJ/mol
Reaction energy: -158 ± 4 kJ/mol

Reactant: C/N=C(/F)CCl.FC(Cl)=C1CC1
Product: C=N[C@](F)(CCl)[C@@](F)(Cl)C1CC1
Barrier: 146 ± 4 kJ/mol
Reaction energy: -160 ± 4 kJ/mol

* * *

Reactant: CN[C@H](Cl)[C@@](P)(Br)C#N
Product: C/N=C/C(P)(Br)C#N.Cl
Barrier: 104 ± 3 kJ/mol
Reaction energy: 59 ± 3 kJ/mol

Reactant: CN[C@H](Cl)[C@@](P)(Br)C#N
Product: Br.CNC(Cl)C(=P)C#N
Barrier: 221 ± 9 kJ/mol
Reaction energy: 53 ± 3 kJ/mol

Reactant: CN[C@H](Cl)[C@@](P)(Br)C#N
Product: CN[C@H](Cl)[C@]1(Br)PC1=N
Barrier: 339 ± 3 kJ/mol
Reaction energy: 87 ± 3 kJ/mol

Reactant: CN[C@H](Cl)[C@@](P)(Br)C#N
Product: CN1C(=N)[C@](P)(Br)[C@H]1Cl
Barrier: 374 ± 3 kJ/mol
Reaction energy: 23 ± 3 kJ/mol

* * *

Reactant: C/C(=[S+]/N=C/[S-])C1=CC1S
Product: C/C(SN=C=S)=C1/CC1S
Barrier: 87 ± 3 kJ/mol
Reaction energy: -167 ± 3 kJ/mol

Reactant: C/C(=[S+]/N=C/[S-])C1=CC1S
Product: CC(=S)C1=CC1S.N#CS
Barrier: 198 ± 3 kJ/mol
Reaction energy: -43 ± 3 kJ/mol

Reactant: C/C(=[S+]/N=C/[S-])C1=CC1S
Product: CC(/[S+]=N\C=S)=C1/CC1[S-]
Barrier: 203 ± 9 kJ/mol
Reaction energy: 21 ± 9 kJ/mol